Computed reactions, easiest found (gas phase, no zero-point energy; products apart; ±0.6 kcal/mol)

{
  "reactant": "CC[C@@H](N)[C@](N)(F)Cl",
  "reactions_kcal_mol": [
    {
      "product": "CCC(N)C(=N)F.Cl",
      "barrier": 27.0,
      "reaction_energy": 14.6,
      "type": "loss of hydrogen chloride"
    },
    {
      "product": "CCC(N)C(=N)Cl.F",
      "barrier": 48.0,
      "reaction_energy": 12.3,
      "type": "loss of hydrogen fluoride"
    }
  ]
}